Calculated start, saddle point and product (gas phase, electronic energies; ±4 kJ/mol)

C[Si](C)(C)c1ccc(C(N)=O)o1 → C[Si](C)(C)c1ccco1.N=C=O (loss of isocyanic acid)

Start (Å)
C -1.75 0.05 -0.19
C -2.13 1.07 0.73
C -0.97 1.48 1.32
O 0.08 0.79 0.83
C -0.40 -0.09 -0.11
C -0.67 2.47 2.38
N -1.71 3.30 2.68
O 0.39 2.50 2.96
Si 0.84 -1.19 -0.97
C -0.14 -2.30 -2.10
C 1.77 -2.16 0.32
C 2.02 -0.11 -1.94
H -2.41 -0.52 -0.83
H -3.12 1.42 0.95
H -2.44 3.46 2.01
H -1.50 4.05 3.32
H 0.52 -2.95 -2.67
H -0.83 -2.93 -1.54
H -0.72 -1.72 -2.82
H 2.55 -2.78 -0.13
H 2.24 -1.48 1.03
H 1.10 -2.82 0.87
H 2.53 0.58 -1.27
H 2.77 -0.72 -2.45
H 1.49 0.47 -2.69

Saddle point (Å), 303 kJ/mol above the start
C -1.82 -0.28 0.22
C -2.22 0.76 1.06
C -1.12 1.60 1.27
O -0.05 1.04 0.57
C -0.48 -0.07 -0.05
C -0.74 2.34 2.65
N -1.18 3.56 2.37
O -0.20 1.79 3.58
Si 0.79 -1.06 -1.05
C -0.17 -2.13 -2.22
C 1.76 -2.07 0.17
C 1.88 0.17 -1.93
H -2.42 -1.09 -0.16
H -3.20 0.93 1.48
H -1.35 2.83 1.09
H -1.09 4.26 3.11
H 0.51 -2.75 -2.81
H -0.85 -2.80 -1.69
H -0.76 -1.53 -2.92
H 2.53 -2.65 -0.34
H 2.25 -1.43 0.91
H 1.12 -2.77 0.71
H 2.34 0.85 -1.22
H 2.67 -0.35 -2.47
H 1.31 0.76 -2.64

Product (Å), +65 kJ/mol from the start
C -1.95 -0.12 -0.31
C -2.44 1.02 0.40
C -1.36 1.78 0.68
O -0.23 1.19 0.20
C -0.60 0.01 -0.41
C -0.43 2.35 3.99
N -0.89 3.44 3.70
O -0.03 1.27 4.12
Si 0.75 -1.04 -1.15
C -0.09 -2.48 -1.99
C 1.87 -1.64 0.21
C 1.72 -0.03 -2.37
H -2.53 -0.95 -0.70
H -3.46 1.24 0.66
H -1.23 2.71 1.19
H -0.93 4.20 4.35
H 0.64 -3.13 -2.45
H -0.67 -3.07 -1.28
H -0.77 -2.13 -2.77
H 2.70 -2.23 -0.19
H 2.30 -0.80 0.76
H 1.33 -2.26 0.93
H 2.17 0.84 -1.88
H 2.53 -0.62 -2.81
H 1.09 0.33 -3.18

Bond lengths, start to saddle to product (Å; atoms in order): C3–C6 1.48, 1.62, 3.48; N7–H15 1.00, 1.48, 2.64; C3–H15 2.56, 1.27, 1.08